Isomers by computed energy, eV (gas phase, electronic energies; best shapes found; ±0.02 eV)

C/C(O)=C(\C)C(=O)Br  0.00
CC(=O)C(C)C(=O)Br  0.01
C/C(O)=C(/C)C(=O)Br  0.24
CC(=O)/C(C)=C(\O)Br  0.26
C=C(O)C(C)C(=O)Br  0.51
C=C1O[C@@](O)(Br)[C@@H]1C  1.29

---

C=C(C)OB(N)CN  0.00
CC(=O)CB(N)CN  0.42
C=C(O)CB(N)CN  0.91
NCB1CC(O)CN1  1.03